Computed activation energies (gas phase, electronic energies; relative to separate molecules; closed-shell steps only)

Start: C=C[C@@H]1N[C@@H]1ON=C

| product | barrier (kJ/mol) |
|---|---|
| C=C[CH-]/[NH+]=C\ON=C | 175 ± 3 |
| C=CC(=N)CON=C | 270 ± 9 |
| C=CC/N=C/ON=C | 271 ± 2 |
| C=CC1C=N1.CN=O | 273 ± 2 |
| C=CC1C=N1.C=NO | 294 ± 2 |

Start: N=C(N=O)C(O)(P)CN

| product | barrier (kJ/mol) |
|---|---|
| N=C=NO.NCC(=O)P | 174 ± 9 |
| N=C(N=O)C(=P)CN.O | 222 ± 9 |
| N/C=C(/O)P.N=C=NO | 222 ± 9 |
| CN.N=C(N=O)C(=O)P | 389 ± 9 |

Start: CC1(CO)CO1.CC1=CC12CN2

| product | barrier (kJ/mol) |
|---|---|
| C[C@@H]1[C@@H](OC[C@]2(C)CO2)[C@]12CN2 | 198 ± 4 |
| CC1=C2CNC[C@@](C)(CO)O[C@H]12 | 271 ± 4 |

Start: B/C(N)=N\C(C)CC

| product | barrier (kJ/mol) |
|---|---|
| BC(=N)NC(C)CC | 177 ± 2 |
| [BH3-]NC#[N+]C(C)CC | 239 ± 2 |

Start: N=C1OCC1Br.OPCCS

| product | barrier (kJ/mol) |
|---|---|
| N=C1C(Br)CO[PH]1(O)CCS | 80 ± 3 |
| N=C(SCCPO)C(Br)CO | 192 ± 3 |
| N=C(OPCCS)C(Br)CO | 195 ± 3 |
| N=CC(Br)COP(O)CCS | 263 ± 9 |
| N=C(O)C(Br)COPCCS | 275 ± 3 |

Start: C[C@@]1(F)CCC(=O)[C@@H]1O

| product | barrier (kJ/mol) |
|---|---|
| CC1=CCC(=O)C1O.F | 235 ± 3 |
| C=C1CCC(=O)C1O.F | 260 ± 3 |
| CC(F)(C=O)CC[C]O | 300 ± 3 |
| C=C(F)CC/C(O)=C\O | 310 ± 3 |
| C[C@@]1(F)CC=C(O)[C@@H]1O | 331 ± 3 |
| CCC(C)(F)C=O.[C-]#[O+] | 338 ± 3 |

Start: CCOCCSCBr

| product | barrier (kJ/mol) |
|---|---|
| C=CSCBr.CCO | 283 ± 2 |
| C=COCC.SCBr | 299 ± 3 |
| CCOCCCSBr | 304 ± 3 |
| CBr.CCOCC=S | 319 ± 9 |
| C=S.CCOCCBr | 332 ± 3 |

Start: COC(=O)/C=C(/[O-])OC

| product | barrier (kJ/mol) |
|---|---|
| CO.COC([O-])=C=C=O | 203 ± 2 |
| COC([O-])(C=C=O)OC | 207 ± 2 |
| CO.O=C1C=C([O-])OC1 | 258 ± 2 |
| COC(=O)C(C)C(=O)[O-] | 276 ± 2 |

Start: Cl[C@@H]1PS[C@H]1Cl.OC1=CC=NC1

| product | barrier (kJ/mol) |
|---|---|
| O[C@H]1C=CN(P2S[C@@H](Cl)[C@@H]2Cl)C1 | 135 ± 4 |

Start: C#CC(O)(S)SCN

| product | barrier (kJ/mol) |
|---|---|
| C#CC(=S)SCN.O | 148 ± 2 |
| C=C=C(O)S.NC=S | 174 ± 2 |
| C#CC(=O)SCN.S | 178 ± 2 |
| C#CC(O)=S.NCS | 183 ± 2 |
| C#CC(O)(S)S.C=N | 209 ± 2 |
| NCSC=C=C(O)S | 222 ± 2 |
| OC1=C(S)CNCS1 | 318 ± 9 |
| OC1(S)C=CNCS1 | 324 ± 9 |

Start: COC#CC#CC(C)F

| product | barrier (kJ/mol) |
|---|---|
| C=CC#CC#COC.F | 250 ± 3 |
| COC=C=C=C1CC1F | 324 ± 3 |
| CC(F)C=C=C=C1CO1 | 345 ± 3 |

Start: C#C/C=C(/N)O.C/C=C/C=C=S

| product | barrier (kJ/mol) |
|---|---|
| C#CC(C(=N)O)/C(S)=C\C=C\C | 83 ± 4 |
| CC1C=CC(=S)C=C1/C=C(/N)O | 107 ± 4 |
| C#C[C@@H](C(N)=O)[C@@H](C=C=S)CC | 112 ± 4 |
| C#C[C@@H](C(=N)O)[C@@H](C=C=S)CC | 151 ± 4 |